Computed reactions, easiest found (electronic energies, gas phase; products apart; closed-shell steps only; machine-learned potential)

CN[C@]1(C)NC[C@H]1N
1. C/N=C(\C)C(N)CN; barrier 55.6 ± 0.6 kcal/mol   energy change -12.5 ± 0.6 kcal/mol
C=C=C(F)/C(F)=C/C
1. C=C1C(F)=C(F)C1C; barrier 34.0 ± 0.6 kcal/mol   energy change -5.4 ± 0.6 kcal/mol
2. C#C/C(F)=C(/F)CC; barrier 51.2 ± 0.6 kcal/mol   energy change +1.7 ± 0.6 kcal/mol
3. C=CC1(F)C(C)=C1F; barrier 58.8 ± 0.6 kcal/mol   energy change +14.9 ± 0.6 kcal/mol
4. C/C=C(\F)C#CCF; barrier 69.5 ± 0.6 kcal/mol   energy change +0.5 ± 0.6 kcal/mol
5. C=C/C(F)=C(/F)C=C; barrier 71.5 ± 0.6 kcal/mol   energy change -15.3 ± 0.6 kcal/mol
6. C=C/C(F)=C(\F)C=C; barrier 78.7 ± 0.6 kcal/mol   energy change -16.5 ± 0.6 kcal/mol
7. C#CC(F)=C=CC.F; barrier 82.3 ± 0.7 kcal/mol   energy change +28.4 ± 0.6 kcal/mol
8. C=C=C=C(F)C=C.F; barrier 86.1 ± 0.6 kcal/mol   energy change +17.6 ± 0.6 kcal/mol
C=C[C@H]1N[Si@@H]1S
1. C/C=C\[NH+]=[Si-]\S; barrier 32.6 ± 0.5 kcal/mol   energy change -19.3 ± 0.4 kcal/mol
2. S[SiH]1CC=CN1; barrier 33.5 ± 2.0 kcal/mol   energy change -42.5 ± 0.4 kcal/mol
3. C=CCN[SiH]=S; barrier 39.8 ± 0.5 kcal/mol   energy change -27.6 ± 0.4 kcal/mol
4. C/C=C\N=[SiH]\S; barrier 51.7 ± 0.4 kcal/mol   energy change 0.0 ± 0.4 kcal/mol